Isomers, calculated energies in kcal/mol (gas phase, no zero-point energy; best shapes found)

| isomer | energy |
|---|---|
| COC(=C=C(C)C)CS | 0.0 |
| COC#CC(C)(C)CS | 11.8 ± 0.7 |
| CO[C]C1SCC1(C)C | 34.1 ± 0.7 |

| isomer | energy |
|---|---|
| CN(C)/C(=N/O)[C@H]1C[C@H]1[SiH3] | 0.0 |
| CC([SiH3])/C=C(/N=O)N(C)C | 12.3 ± 2.1 |
| CN(C)/C(=C\CC[SiH3])N=O | 14.9 ± 2.1 |

| isomer | energy |
|---|---|
| N#C[C@H]1SCO[C@H]1Br | 0.0 |
| N#C/C(=C/Br)SCO | 7.5 ± 0.6 |
| N=C=CC(Br)OC=S | 26.3 ± 0.6 |
| C=[O+][C@@H](Br)[C@H]([S-])C#N | 73.9 ± 2.1 |

| isomer | energy |
|---|---|
| NC/C(O)=C/C(=O)O | 0.0 |
| NCC(=O)CC(=O)O | 2.7 ± 0.6 |
| O=C1CNC(O)(O)C1 | 9.5 ± 0.6 |
| N/C=C(/O)CC(=O)O | 11.6 ± 0.6 |
| N/C=C1/CC(O)(O)O1 | 34.6 ± 0.6 |

| isomer | energy |
|---|---|
| C[C@H]1CN2SN3C[C@H]1[C@H]2C3 | 0.0 |
| C=C[C@H]1CN2C[C@H]1N(C)S2 | 20.2 ± 0.7 |
| C=CC1CN2[CH-]C1[NH+](C)S2 | 82.2 ± 0.7 |

| isomer | energy |
|---|---|
| C=C1C(C)=C(O)CC1(O)Cl | 0.0 |
| CC1=C(C)C(O)(Cl)C=C1O | 2.7 ± 0.7 |
| C=C(O)C(C)C(=C)C(=O)Cl | 7.4 ± 0.7 |

| isomer | energy |
|---|---|
| COC/C(O)=C/C(=O)O | 0.0 |
| COCC(=O)CC(=O)O | 0.4 ± 0.4 |
| CO/C=C(/O)CC(=O)O | 9.0 ± 0.4 |

| isomer | energy |
|---|---|
| CSC[NH3+] | 0.0 |
| CCS[NH3+] | 11.0 ± 0.3 |
| C[SH+]CN | 13.2 ± 0.3 |

| isomer | energy |
|---|---|
| C=C=c1oc(=C=N)cc1S | 0.0 |
| C=C=C1OC(=C=N)CC1=S | 4.9 ± 0.7 |
| C=C=C1OC2(C=N2)CC1=S | 9.4 ± 0.7 |
| C=C=C=C([S-])CC(=O)C#[NH+] | 38.7 ± 2.1 |
| C=C=c1[oH+]c(=C=N)cc1[S-] | 61.5 ± 0.8 |

| isomer | energy |
|---|---|
| CCC1=NC(C)CC1 | 0.0 |
| C/C=C1/CCC(C)N1 | 7.3 ± 0.6 |
| C/C=C/CC(=N)CC | 17.1 ± 0.6 |
| C/C=C/C/C(N)=C\C | 20.6 ± 0.6 |
| CCC1=NC(CC)C1 | 23.4 ± 0.6 |
| C=C[C@H]1C[C@]1(N)CC | 30.7 ± 0.6 |